Computed reactions and their energies (electronic energies, gas phase; reactants and products apart; closed-shell steps only)

# C#CC(C)=O.CN(C)C
1. C=C(CN(C)C)C(C)=O; ΔE -42.3 ± 0.6 kcal/mol  (addition)
2. C#CC(C)(O)CN(C)C; ΔE -14.3 ± 0.6 kcal/mol  (addition)


# C#CCCl.CS
1. C=C(CCl)SC; ΔE -40.0 ± 0.4 kcal/mol  (addition)
2. CS/C=C/CCl; ΔE -39.0 ± 0.4 kcal/mol  (addition)
3. C[S+]1C[C-]1CCl; ΔE 11.4 ± 0.5 kcal/mol
4. C=C(CS)CCl; ΔE -41.4 ± 0.4 kcal/mol  (addition)


# O=CCCC(=O)B(O)O
1. O=C1CCC(O)OB1O; ΔE -4.1 ± 0.6 kcal/mol
2. OB(O)C1=CCC(O)O1; ΔE -2.6 ± 0.6 kcal/mol
3. O=C1CCC1OB(O)O; ΔE -18.3 ± 0.6 kcal/mol
4. O=CC/C=C(/O)B(O)O; ΔE 5.2 ± 0.6 kcal/mol  ([1,3] hydrogen shift)
5. O=CC/C=C(\O)B(O)O; ΔE 4.0 ± 0.6 kcal/mol  ([1,3] hydrogen shift)
6. O=BO.O=CCCC=O; ΔE 25.4 ± 0.6 kcal/mol
7. O=C(C/C=C/O)B(O)O; ΔE 8.4 ± 0.6 kcal/mol  ([1,3] hydrogen shift)


# C#CCl.CP(C)C
1. [CH-]=C(Cl)[P+](C)(C)C; ΔE 6.4 ± 0.5 kcal/mol  (addition)
2. C=C(Cl)CP(C)C; ΔE -46.0 ± 0.5 kcal/mol  (addition)
3. C.CP(C)C#CCl; ΔE -9.3 ± 0.5 kcal/mol


# C=CC(F)CCCN
1. FC1CCCNCC1; ΔE -12.1 ± 0.6 kcal/mol
2. C=C/C=C/CCN.F; ΔE 8.7 ± 0.6 kcal/mol  (loss of hydrogen fluoride)
3. C=C/C=C\CCN.F; ΔE 10.5 ± 0.6 kcal/mol  (loss of hydrogen fluoride)
4. C/C=C/F.C=CCN; ΔE 25.1 ± 0.6 kcal/mol
5. C/C=C\F.C=CCN; ΔE 24.5 ± 0.6 kcal/mol
6. C=C=CCCCN.F; ΔE 24.7 ± 0.6 kcal/mol  (loss of hydrogen fluoride)
7. C=CCC(F)C=C.N; ΔE 14.5 ± 0.6 kcal/mol  (loss of ammonia)
8. C[C@H]1[C@H](F)CC[C@@H]1N; ΔE -17.0 ± 0.6 kcal/mol
9. C[C@@H]1[C@H](CN)C[C@H]1F; ΔE 0.5 ± 0.6 kcal/mol


# N#CCC(=O)CCC(=O)Oc1ccccc1
1. N#CCC(=O)CC=C=O.Oc1ccccc1; ΔE 38.0 ± 1.1 kcal/mol


# C#Cc1ccc(C)cc1.C=CC(=C)C
1. C#C[C@]12C=C[C@](C)(C=C1)C[C@@]2(C)C=C; ΔE 9.9 ± 0.6 kcal/mol  ([4+2] cycloaddition)


# BO.C#CC(C)=O
1. C=C(BO)C(C)=O; ΔE -52.3 ± 0.5 kcal/mol  (addition)
2. CC(=O)/C=C/BO; ΔE -53.8 ± 0.5 kcal/mol  (addition)
3. C=C=C(C)OBO; ΔE -53.1 ± 0.5 kcal/mol  (addition)
4. BOC=C=C(C)O; ΔE -5.0 ± 0.5 kcal/mol  (addition)
5. BOC(C)(O)C#C; ΔE -5.5 ± 0.5 kcal/mol  (addition)
6. BO/C=C/C(C)=O; ΔE -32.6 ± 0.5 kcal/mol  (addition)